Calculated reaction energies (electronic energies, gas phase; reactants and products apart; machine-learned potential)

product, reaction energy (kJ/mol)

Start: O=NCC1=CPS1.OCC(O)(S)Cl
OCC(O)(Cl)SN(O)CC1=CPS1	-94 ± 4  (addition)

Start: COS(=O)(=O)OCCC#N
C=CC#N.COS(=O)(=O)O	70 ± 3
COS(=O)(=O)OCC=C=N	112 ± 3
C#N.C=COS(=O)(=O)OC	132 ± 3  (loss of hydrogen cyanide)
COS(=O)(=O)N=C=CCO	148 ± 3

Start: CC(Br)c1nn(C)o[nH]o1
C/N=N/C(=O)C(C)Br.N=O	-78 ± 9  (retro-[4+2] cycloaddition)